Calculated reactions, lowest barriers found (electronic energies, gas phase; ±2 kcal/mol)

# CC1(Cl)[C]N=CC1
→ CC1=C(Cl)N=CC1: energy change -70 kcal/mol, activation energy 7 kcal/mol  ([1,2] shift of a group)
→ Cl[C@@]12CC=N[C@@H]1C2: energy change -56 kcal/mol, activation energy 12 kcal/mol
→ C=CN=C=C(C)Cl: energy change -36 kcal/mol, activation energy 14 kcal/mol  (ring opening)